Isomers by computed energy, eV (electronic energies, gas phase; best shapes found; from a machine-learned potential, ±0.03 eV)

C/N=C(S)/C=C\N(C)C(N)F  0.00
C=N[C@H](F)N/C=C\[C@H](S)NC  0.45
CN/C(S)=C\[C@H]1N[C@@H](F)N1C  0.56